Easiest reactions found, calculated (gas phase, electronic energies; products apart; closed-shell steps only; machine-learned potential, ±2 kJ/mol)

[BH3-][O+](C)CC(C)=O

| product | barrier (kJ/mol) | reaction energy (kJ/mol) | kind |
|---|---|---|---|
| BOCC(C)=O.C | 261 | -157 | loss of methane |
| BOC.CC(C)=O | 263 | -149 | loss of acetone |